Easiest reactions found, calculated (electronic energies, gas phase; products apart; closed-shell steps only; from a machine-learned potential)

product, barrier, reaction energy (kJ/mol)

C/N=C(/[C@H](S)Cl)[C@](C)(O)N=S
C=N[C@@]1([C@H](S)Cl)N(S)[C@@]1(C)O	94 ± 9	-9 ± 9
CC1(O)C(C(S)Cl)=NC[NH+]1[S-]	111 ± 9	-92 ± 9
C/N=C1/C(Cl)S[SH]=NC1(C)O	127 ± 9	-5 ± 9
CN/C(=C(\S)Cl)C(C)(O)N=S	232 ± 9	+6 ± 9  ([1,3] hydrogen shift)
Cl[C@]12C=C[C@H]1S2
ClC1=C[C@H]2S[C@@H]12	74 ± 2	-18 ± 2  ([1,3] shift of a group)
Clc1cccs1	134 ± 9	-240 ± 2  (ring opening)
S=C1C=CC1Cl	151 ± 2	-84 ± 2
CPC1(C)C=NCN1
CP.Cc1cnc[nH]1	173 ± 2	-12 ± 2
C.CPc1cnc[nH]1	280 ± 2	-38 ± 2  (loss of methane)
[C-]#[N+]CNC(C)PC	292 ± 2	+88 ± 2
C=C(/C=N\CN)PC	296 ± 2	+77 ± 2
C=NC/N=C(/C)PC	353 ± 9	+77 ± 2
C=NC(C)(C=N)PC	390 ± 2	+66 ± 2
C=CC(O)(O)[C@H](O)[C@H](C)CC
CC=C(O)O.CCC(C)C=O	232 ± 2	+60 ± 2
CC[C@@H](C)[C@H]1O[C@@H](C)C1(O)O	301 ± 2	+21 ± 2
C=C=C(O)[C@H](O)[C@H](C)CC.O	341 ± 2	+140 ± 2  (loss of water)
C=CC(O)O.CCC(C)C=O	409 ± 2	+79 ± 2